Loss of acetaldehyde: 6 computed examples (gas phase, electronic energies; products apart; closed-shell steps only; machine-learned potential)

(barrier, reaction energy; eV)
C=NC(N)(O)OCC | C/N=C(\N)O.CC=O | 1.75 ± 0.02 | -0.12 ± 0.02
CC(C)=C1[C@@H]([SiH3])N1[C@@H](C)O | CC(C)=C1NC1[SiH3].CC=O | 1.92 ± 0.03 | 0.68 ± 0.03
CC(=O)S/C(C)=C(\S)CO | CC(=S)C(=S)CO.CC=O | 2.23 ± 0.03 | 1.20 ± 0.03
C[C@@H](O)[C@@H]1C=COC1 | C1=CCOC1.CC=O | 2.42 ± 0.01 | 0.85 ± 0.01
CCOC1(C#N)CC1 | CC=O.N=C=C1CC1 | 3.00 ± 0.02 | 1.72 ± 0.02
CC(O)PN | CC=O.NP | 3.25 ± 0.02 | 0.76 ± 0.02